Computed reactions, easiest found (gas phase, electronic energies; reactants and products apart; closed-shell steps only)

reaction, barrier, reaction energy (kcal/mol)
CN1NC1O.O=NC(=O)Cl>>CN1N[C@@H]1O[C@@](O)(Cl)N=O  39.0 ± 0.7  -8.9 ± 0.7
CCOC#CCC1CO1>>C=C.O=C=CCC1CO1  34.4 ± 0.4  -10.8 ± 0.4
CCOC#CCC1CO1>>CCOC#C/C=C/CO  59.6 ± 0.4  -13.2 ± 0.4
CCOC#CCC1CO1>>CCOC#C/C=C\CO  60.2 ± 0.4  -13.2 ± 0.4
CCOC#CCC1CO1>>CCOC#CCC(C)=O  61.8 ± 2.0  -28.4 ± 0.4
CCOC#CCC1CO1>>CCOC#CCCC=O  62.3 ± 2.0  -22.6 ± 0.4
CCOC#CCC1CO1>>CCOC1=C2CC2OC1  78.3 ± 0.4  -0.7 ± 0.4
CC1CC2[O+]3[B-]2(C)C13C>>CB1O[C@@]2(C)[C@@H]1C[C@@H]2C  22.1 ± 0.6  -24.8 ± 0.6
CC1CC2[O+]3[B-]2(C)C13C>>C=C1B(C)[C@@H](O)C[C@@H]1C  42.5 ± 0.6  -4.3 ± 0.6
CC1CC2[O+]3[B-]2(C)C13C>>CC1C2CC3[O+]1[B-]3(C)C2  76.0 ± 0.6  -14.9 ± 0.6
C=NC1=NN[C@@H](C)[C@]1(C)N>>CN=C=NNC(C)C(C)=N  55.5 ± 0.7  19.8 ± 0.7
C=NC1=NN[C@@H](C)[C@]1(C)N>>C=N[C-]1[NH+]=N[C@@H](C)[C@]1(C)N  70.4 ± 0.7  19.6 ± 0.7
C=NC1=NN[C@@H](C)[C@]1(C)N>>C=NC1=NNC(C)C1=C.N  75.2 ± 0.7  15.9 ± 0.7
C=NC1=NN[C@@H](C)[C@]1(C)N>>C.C=NC1=NN=CC1(C)N  87.1 ± 2.1  19.6 ± 0.7
CC1SC=COC1=O>>C[C@@H]1S[C@@H](C=O)C1=O  56.5 ± 0.6  14.1 ± 0.6
CC1SC=COC1=O>>CC=C=O.O=CC=S  59.5 ± 0.6  47.5 ± 0.6
CC1SC=COC1=O>>C=CC(=O)OCC=S  63.7 ± 0.6  18.7 ± 0.6
CC1SC=COC1=O>>CC1S[C]COC1=O  63.7 ± 0.6  45.4 ± 0.6
CC1SC=COC1=O>>CC(=C=O)SCC=O  70.9 ± 0.6  22.1 ± 0.6
CC1SC=COC1=O>>CC=C1OC(C=S)O1  80.5 ± 2.1  48.2 ± 0.6
CO/C(F)=C\C(=O)C(C)O>>CO/C(=C\C(=O)F)C(C)O  49.6 ± 0.7  -9.9 ± 0.7
CO/C(F)=C\C(=O)C(C)O>>C.CO/C(F)=C\C(=O)C=O  92.9 ± 0.7  17.0 ± 0.7